Loss of hydrogen bromide, calculated reaction energy (electronic energies, gas phase; reactants and products apart; closed-shell steps only; from a machine-learned potential, ±0.03 eV)

(reaction energy; eV)
- CCC(Br)OC(C)C → Br.C/C=C/OC(C)C: 1.00
- CC(C)C(C)(Br)CBr → Br.C=C(CBr)C(C)C: 0.89
- CC1(Br)CCCC2=CCCN21 → Br.CC1=CCCC2=CCCN12: 1.03
- CSN1[S+]2OC12[O-].NC1(S)C=C1Br → Br.C#CC(=N)S.CSN1SOC1=O: -0.22
- OC1(Br)C=CCCC1 → Br.OC1=CC=CCC1: 0.78
- C[C@@H]1CC[C@@H](O)[C@@H](Br)C1 → Br.C[C@H]1C=C[C@H](O)CC1: 1.05